Computed reactions and their energies (electronic energies, gas phase; relative to the pair in contact; products in contact; closed-shell steps only)

CSC(=O)COc1ccccc1.O=N[O-]
1. CON=O.O=C([S-])COc1ccccc1; ΔE = -0.06 ± 0.05 eV
CSC(C)=O.O=[N+]=O
1. CC(=O)S(C)=O.N#[O+]; ΔE = -1.74 ± 0.09 eV
2. C=C(O[N+](=O)O)SC; ΔE = +0.83 ± 0.09 eV
CSC(=O)CS(C)=O.O=[N+]=O
1. CS/C(=C/[S+](C)O)O[N+](=O)[O-]; ΔE = +0.57 ± 0.03 eV
2. C=[S+]CC(=O)SC.O=[N+]([O-])O; ΔE = +0.21 ± 0.03 eV
CSCC(=O)SC.O=[N+]=O
1. C.C=[S+]CC(=S)O[N+](=O)[O-]; ΔE = +1.70 ± 0.03 eV
CSC(=O)CC(=O)O.O=[N+]=O
1. CS(=O)C(=O)CC(=O)O.N#[O+]; ΔE = -0.98 ± 0.03 eV
CSC(=O)CC(C)C.O=[N+]=O
1. CS/C(=C/C(C)C)O[N+](=O)O; ΔE = +1.50 ± 0.03 eV
C=C(C)CC(=O)SC.O=[N+]=O
1. CSC(=O)CC1(C)C[N+](=O)O1; ΔE = -1.29 ± 0.03 eV
COC(=O)CC(=O)SC.O=[N+]=O
1. CO[N+](=O)[O-].CSC(=O)CC#[O+]; ΔE = +0.66 ± 0.04 eV